Isomers, calculated energies in kcal/mol (gas phase, electronic energies; best shapes found)

CC(N)(C=O)OC(N)=O  0.0
C[C@@]1(N)O[C@H](N)OC1=O  4.4 ± 0.6
CC(=N)C(=O)OC(N)O  9.8 ± 0.6
CC(N)(O)C(=O)OC=N  17.8 ± 0.6

CN(C=N)C=[NH2+]  0.0
C[NH2+]CN=C=N  19.9 ± 0.4
CN([C]N)C=[NH2+]  20.8 ± 0.4
CN(C#[NH+])CN  26.3 ± 0.4
CN(C#N)C[NH3+]  28.8 ± 0.4

CC(C)=C(CF)C(=O)S  0.0
CC(C)=C(CF)C(O)=S  1.8 ± 0.6
CC(C)(O)C(=C=S)CF  16.3 ± 0.6

CC(=O)/C(=C/S)OCSO  0.0
CC(=O)[C@@H]1OCSO[C@@H]1S  0.4 ± 0.7
CC(=O)C(C=S)OCSO  11.1 ± 0.7
CC(=O)C1(CS)OCS1=O  12.6 ± 0.7

N=C(CF)C1=NOS1  0.0
N=C(CF)C(=S)N=O  9.7 ± 0.6
O/N=C1/SN/C1=C\F  14.9 ± 0.6
O=NC1=C(CF)NS1  17.5 ± 0.6
FCC12NSC1=NO2  47.6 ± 0.6

CC(F)C(=N)C#N  0.0
C/C(F)=C(\N)C#N  1.6 ± 0.5
N#C[C@@]1(N)C[C@H]1F  14.2 ± 0.5
N#C[C@@]1(N)C[C@@H]1F  16.8 ± 0.5
N=C1[C]NCC1F  37.9 ± 0.5

C[C@@]1(Cl)C[C@H](O)[C@H](CN)P1O  0.0
CC(C)(Cl)P(O)C(C=O)CN  7.0 ± 0.8
C[C@@](Cl)(C[C@H](O)CCN)P=O  9.5 ± 0.8
NCC1C(O)CC2(Cl)C[PH]12O  47.9 ± 0.8

Cc1nc(F)sc1N  0.0
CC1=NC(F)SC1=N  4.0 ± 0.6
CC1N=C(F)SC1=N  4.2 ± 0.6
C=C(/N=C/F)C(N)=S  14.0 ± 0.6
C/C(C=N)=N/C(F)=S  22.7 ± 0.6
CC(=C=[NH2+])/N=C(/F)[S-]  51.1 ± 0.6

CC(Cl)(C=O)CC(=O)CO  0.0
CC1=C[C@@](Cl)(CO)O[C@H]1O  1.5 ± 0.7
C/C(=C/C(=O)CO)C(O)Cl  4.9 ± 0.7
C[C@@]1(Cl)C=C(CO)O[C@H]1O  5.3 ± 0.7
CC(Cl)(C=O)/C=C(\O)CO  11.8 ± 0.7

O=C(/C=C\O)C(O)O  0.0
O=C1C[C@@H](O)O[C@@H]1O  1.3 ± 0.3
O=C/C=C(\O)C(O)O  2.8 ± 0.3
OC=C=C(O)C(O)O  37.4 ± 0.3